Calculated reactions, lowest barriers found (gas phase, no zero-point energy; products apart; ±0.7 kcal/mol)

Reactions of CSCN(C(=O)O)C(=O)O
  CSCN=C(O)O.O=C=O   ΔE = 14.7 kcal/mol, barrier 17.4 kcal/mol
  CSCN=C=O.O.O=C=O   ΔE = 20.7 kcal/mol, barrier 46.3 kcal/mol
  C=NC(=O)O.CSC(=O)O   ΔE = 32.8 kcal/mol, barrier 63.8 kcal/mol


Reactions of C=C=C(CC)C(C)(C)NCC
  C=CC(CC)=C(C)C.CC=N   ΔE = 0.5 kcal/mol, barrier 51.5 kcal/mol